Computed reactions, easiest found (gas phase, no zero-point energy; reactants and products apart; closed-shell steps only; machine-learned potential)

From CO[C@]1(C)CCN[C@@]1(C)C=O

| product | reaction energy (eV) | barrier (eV) |
|---|---|---|
| COC(C)CCNC(C)=C=O | 1.01 ± 0.03 | 3.95 ± 0.09 |
| C.COC1=CCNC1(C)C=O | 0.66 ± 0.03 | 3.98 ± 0.09 |

---

From C(/C=C/c1cccs1)=N/C1CO1

| product | reaction energy (eV) | barrier (eV) |
|---|---|---|
| C1=CC(c2cccs2)OCC=N1 | -0.47 ± 0.04 | 1.71 ± 0.04 |
| O=C/C=N\C/C=C/c1cccs1 | -0.43 ± 0.04 | 1.79 ± 0.04 |
| C(=C/N=C1/CO1)/Cc1cccs1 | 0.30 ± 0.04 | 1.82 ± 0.04 |
| C(=C/N=C1\CO1)/Cc1cccs1 | 0.31 ± 0.04 | 1.92 ± 0.04 |
| OC[C]/N=C\C=C\c1cccs1 | 0.57 ± 0.04 | 2.32 ± 0.04 |
| C/C([O-])=N/C=C/C=C1/C=CC=[S+]1 | -1.58 ± 0.04 | 2.72 ± 0.09 |
| c1csc([C@H]2C[C@@H]2/N=C2/CO2)c1 | 0.63 ± 0.04 | 2.77 ± 0.09 |

---

From CC1(F)CCNS1

| product | reaction energy (eV) | barrier (eV) |
|---|---|---|
| C=C1CCNS1.F | 0.67 ± 0.02 | 2.15 ± 0.02 |
| CC1=CCNS1.F | 0.61 ± 0.02 | 2.40 ± 0.02 |
| CC(F)(S)CC=N | 0.14 ± 0.02 | 2.86 ± 0.09 |
| C=C(F)CCNS | 0.92 ± 0.02 | 3.31 ± 0.02 |
| C=NSC(C)(C)F | 0.53 ± 0.02 | 4.57 ± 0.02 |

---

From COCC(=O)CSC

| product | reaction energy (eV) | barrier (eV) |
|---|---|---|
| C=C(O)COC.C=S | 1.53 ± 0.02 | 2.21 ± 0.02 |
| C=C(O)CSC.C=O | 0.72 ± 0.02 | 2.69 ± 0.02 |
| COC/C(O)=C\SC | 0.50 ± 0.02 | 2.89 ± 0.02 |
| CO/C=C(/O)CSC | 0.40 ± 0.02 | 3.07 ± 0.02 |
| COCC1(O)CSC1 | 0.24 ± 0.02 | 3.90 ± 0.02 |

---

From C[C@H]1CCO[C@]1(F)C(=O)F

| product | reaction energy (eV) | barrier (eV) |
|---|---|---|
| C[C@H]1CCO[C@]12OC2(F)F | 1.17 ± 0.03 | 1.91 ± 0.03 |
| CC(CC=O)/C(F)=C(\O)F | 1.18 ± 0.03 | 3.46 ± 0.03 |
| C=C[C@H](C)[C@@](O)(F)C(=O)F | 0.44 ± 0.03 | 3.63 ± 0.03 |
| C/C(CCO)=C(/F)C(=O)F | 0.72 ± 0.03 | 4.09 ± 0.03 |
| C[C@@]12CCO[C@]1(F)[C@@]2(O)F | 1.76 ± 0.03 | 4.14 ± 0.09 |

---

From C1=C2OC2SN1.Cc1nc(F)c(O)o1

| product | reaction energy (eV) | barrier (eV) |
|---|---|---|
| CC1=N[C@](F)([C@H]2NS[C@@H]3O[C@@H]32)C(=O)O1 | -4.01 ± 0.04 | -0.30 ± 0.04 |
| C[C@]12N=C(F)[C@](O)(O1)[C@H]1NS[C@@H]3O[C@@]312 | -2.88 ± 0.04 | 0.11 ± 0.04 |

---

From CC1CCC(C#N)=C1N

| product | reaction energy (eV) | barrier (eV) |
|---|---|---|
| CC1CCC(=C=N)C1=N | 1.23 ± 0.03 | 2.30 ± 0.03 |
| C[C@H]1CC[C@H](C#N)C1=N | 0.27 ± 0.03 | 3.16 ± 0.03 |
| C[C@H]1CC[C@@H](C#N)C1=N | 0.29 ± 0.03 | 3.21 ± 0.03 |

---

From O=C1COP1NO

| product | reaction energy (eV) | barrier (eV) |
|---|---|---|
| N=POCC(=O)O | -2.68 ± 0.02 | 1.28 ± 0.02 |
| O=C(CO)/P=N/O | 0.55 ± 0.02 | 2.16 ± 0.02 |
| O=C1CONP1O | -0.62 ± 0.02 | 2.19 ± 0.02 |
| N=O.OC1=POC1 | 2.33 ± 0.02 | 2.31 ± 0.03 |
| O=CCOP1NO1 | -0.49 ± 0.02 | 2.46 ± 0.02 |